Calculated reactions, lowest barriers found (gas phase, electronic energies; reactants and products apart; closed-shell steps only; ±0.5 kcal/mol)

CC/C(C)=C(/Cl)C(Cl)ON
1. C=C(CC)/C(Cl)=C\ON.Cl; Ea = 43 kcal/mol, energy change 20 kcal/mol
2. CCC(C)/C(Cl)=C/Cl.N=O; Ea = 53 kcal/mol, energy change 28 kcal/mol
3. CCC(C)=C=C(Cl)ON.Cl; Ea = 75 kcal/mol, energy change 33 kcal/mol

* * *

C=C(OC)C(N)(S)S
1. C=C(OC)C(N)=S.S; Ea = 29 kcal/mol, energy change -2 kcal/mol
2. C=C(OC)C([NH3+])([S-])S; Ea = 29 kcal/mol, energy change 16 kcal/mol
3. CO[C@]1(C)S[C@@]1(N)S; Ea = 45 kcal/mol, energy change -5 kcal/mol
4. CO[C@]1(S)C[C@@]1(N)S; Ea = 52 kcal/mol, energy change 11 kcal/mol

* * *

COC(C)(O)C(C)=O
1. CC(=O)C(C)=O.CO; Ea = 46 kcal/mol, energy change 14 kcal/mol
2. CO[C@]1(C)O[C@]1(C)O; Ea = 48 kcal/mol, energy change 17 kcal/mol
3. C/C(O)=C(\C)O.C=O; Ea = 58 kcal/mol, energy change 27 kcal/mol
4. C/C(O)=C(/C)O.C=O; Ea = 61 kcal/mol, energy change 31 kcal/mol
5. C=C(O)C(C)=O.CO; Ea = 61 kcal/mol, energy change 18 kcal/mol
6. C.COC(C)=O.[C-]#[O+]; Ea = 71 kcal/mol, energy change 0 kcal/mol
7. C=C(OC)C(C)=O.O; Ea = 72 kcal/mol, energy change 18 kcal/mol
8. C=C(O)C(C)(O)OC; Ea = 72 kcal/mol, energy change 12 kcal/mol
9. CC=O.COC(C)=O; Ea = 81 kcal/mol, energy change 2 kcal/mol
10. C.COC(=O)C(C)=O; Ea = 86 kcal/mol, energy change 2 kcal/mol

* * *

C1=CCC=CC1.CSC(C)=O
1. C=C(OC1CC=CCC1)SC; Ea = 48 kcal/mol, energy change 6 kcal/mol
2. CS[C@H](C)O[C@@H]1C=CC=CC1; Ea = 49 kcal/mol, energy change 6 kcal/mol

* * *

CC[C@H](O)[C@H](CC)OC
1. C/C=C/C(O)CC.CO; Ea = 76 kcal/mol, energy change 18 kcal/mol
2. CC.CCC(C=O)OC; Ea = 93 kcal/mol, energy change 16 kcal/mol
3. C.CCC(=O)C(O)CC; Ea = 107 kcal/mol, energy change -7 kcal/mol
4. CC.CC/C(=C/O)OC; Ea = 121 kcal/mol, energy change 21 kcal/mol

* * *

COC(O)Cc1ccc(Cl)cc1
1. CO.O=CCc1ccc(Cl)cc1; Ea = 46 kcal/mol, energy change 16 kcal/mol
2. COC=O.Cc1ccc(Cl)cc1; Ea = 80 kcal/mol, energy change 1 kcal/mol
3. C.O=C(O)Cc1ccc(Cl)cc1; Ea = 99 kcal/mol, energy change -17 kcal/mol